Computed reactions, easiest found (gas phase, no zero-point energy; reactants and products apart)

**O=C(O)CCC(=O)F.S**

| product | barrier (kcal/mol) | reaction energy (kcal/mol) | kind |
|---|---|---|---|
| F.O=C(O)CCC(=O)S | 40 ± 1 | 1 ± 1 |  |
| O=C(F)CCC(O)(O)S | 44 ± 1 | 7 ± 1 | addition |
| O=C(O)CCC(O)(F)S | 44 ± 1 | 1 ± 1 | addition |

**CNC.NC(=O)CC(=O)F**

| product | barrier (kcal/mol) | reaction energy (kcal/mol) | kind |
|---|---|---|---|
| CN(C)C(=O)CC(N)=O.F | 6 ± 1 | -14 ± 1 |  |
| CN(C)C(O)(F)CC(N)=O | 22 ± 1 | -12 ± 1 | addition |
| CN(C)C(=O)CC(=O)F.N | 44 ± 1 | -3 ± 1 |  |

**CCCCC(Cl)(C=O)SCP**

| product | barrier (kcal/mol) | reaction energy (kcal/mol) | kind |
|---|---|---|---|
| CCCC/C(Cl)=C\O.PC=S | 48 ± 1 | 31 ± 1 |  |
| C=P.CCCCC(S)(Cl)C=O | 62 ± 1 | 26 ± 1 |  |

**C=C=CO[C@@H](F)[C@H](C)CO**

| product | barrier (kcal/mol) | reaction energy (kcal/mol) | kind |
|---|---|---|---|
| C#CC.CC(CO)C(=O)F | 47 ± 1 | -8 ± 1 |  |
| C=C[C@@H]1O[C@@H](F)[C@]1(C)CO | 53 ± 2 | -16 ± 1 |  |
| C=C1CO[C@@H](F)[C@H](C)CO1 | 65 ± 1 | -26 ± 1 |  |
| C=C(C=O)[C@@H](F)[C@H](C)CO | 74 ± 1 | -30 ± 1 | [1,3] shift of a group |
| CC1=CO[C@@H](F)[C@]1(C)CO | 84 ± 1 | -35 ± 1 |  |
| C=C=COC(F)CC.C=O | 97 ± 1 | 20 ± 1 | loss of formaldehyde |